Loss of hydrogen bromide: 10 computed examples (gas phase, electronic energies; products apart; closed-shell steps only; machine-learned potential, ±0.6 kcal/mol)

barrier, reaction energy in kcal/mol
CCC1(Br)CC=CO1 → Br.CCc1ccco1: 27.8, 4.3
C=NC(C)(Br)/N=N/CC → Br.C=NC(=C)/N=N/CC: 35.9, 21.4
C=NC(C)(Br)/N=N/CC → Br.C=N/C(C)=N/N=C/C: 37.7, 5.2
C=C=CC(C)(Br)CF → Br.C#C/C=C(\C)CF: 44.2, 19.0
C=C=CC(C)(Br)CF → Br.C=C=CC(=C)CF: 47.1, 19.6
CC(=N)C(C)(C)Br → Br.C=C(C)C(C)=N: 49.9, 19.2
CC(=N)C(C)(C)Br → Br.CC1=NC1(C)C: 57.1, 39.8
C=C1C[C@H](CBr)[C@@H]1C → Br.C=C1CC(=C)C1C: 59.3, 22.4
FC(Br)=C=C1CC1F → Br.FC#CC1=CC1F: 63.7, 33.6
C/C=C\OC(=O)Br → Br.O=C1CC=CO1: 66.6, 0.8